Computed reactions, easiest found (gas phase, no zero-point energy; reactants and products apart; closed-shell steps only)

# C#CC#CC(=C)OC

| product | barrier (kcal/mol) | reaction energy (kcal/mol) | kind |
|---|---|---|---|
| C#CC=C=C=C.C=O | 57.9 ± 0.3 | 23.2 ± 0.3 | loss of formaldehyde |
| COC1=C=C=C=CC1 | 66.9 ± 0.3 | 46.0 ± 0.3 | ring closure (ring of 6) |
| C=C=C=C=C=COC | 90.4 ± 0.3 | 10.8 ± 0.3 | [1,5] shift of a group |
| C=C=C=C1C=C1OC | 91.8 ± 0.3 | 30.0 ± 0.3 |  |

---

# C1=CN=CCC1.O=C=CCCF

| product | barrier (kcal/mol) | reaction energy (kcal/mol) | kind |
|---|---|---|---|
| FCC/C=C1\O[C@@H]2CC[C@H]1C=N2 | 15.3 ± 0.9 | -29.5 ± 0.8 | [4+2] cycloaddition |
| FCCC#COC1CCC=CN1 | 28.9 ± 0.8 | 9.6 ± 0.8 | addition |
| O=C1[C@@H]2CC[C@@H](C=N2)[C@@H]1CCF | 29.4 ± 0.9 | -44.1 ± 0.8 | [4+2] cycloaddition |
| O=C(CCCF)N1C=CCC=C1 | 42.6 ± 0.8 | -43.8 ± 0.8 | addition |
| FCCC#COC1CCC=NC1 | 46.0 ± 0.8 | 13.9 ± 0.8 | addition |
| O=C=CC[C@@H](F)[C@H]1C=NCCC1 | 62.2 ± 0.9 | -22.6 ± 0.8 | addition |

---

# C=C(F)N=S.CC1(F)CSS1

| product | barrier (kcal/mol) | reaction energy (kcal/mol) | kind |
|---|---|---|---|
| CC(F)(C[S-])SCC(F)=[N+]=S | 17.7 ± 2.2 | -4.9 ± 2.1 |  |

---

# CCSSC.N/C=C/B1CC1

| product | barrier (kcal/mol) | reaction energy (kcal/mol) | kind |
|---|---|---|---|
| CCB(/C=C/N)C(C)SSC | 24.3 ± 0.8 | -41.0 ± 0.8 |  |
| CCS[S+](C)[B-]1(CC=N)CC1 | 60.3 ± 0.8 | -12.8 ± 0.8 | addition |
| CSS[C@@H](C)[C@@H](N)CB1CC1 | 72.2 ± 0.8 | -8.6 ± 0.8 | addition |